Calculated reactions (gas phase, electronic energies)

reactant: COC(S)C1(C)C=C1
product: CO[C@H]1S[C@H]2C[C@@]12C
barrier: 35.9 ± 2.1 kcal/mol

reactant: COC(S)C1(C)C=C1
product: C=C[C@]1(C)S[C@H]1OC
barrier: 36.4 ± 2.1 kcal/mol

reactant: COC(S)C1(C)C=C1
product: CC1(C=S)C=C1.CO
barrier: 38.3 ± 0.6 kcal/mol

reactant: C/C=C(\P)C(C)=C=NC
product: C/C=C(\P)C(C)(C)C#N
barrier: 48.3 ± 2.1 kcal/mol

reactant: C/C=C(\P)C(C)=C=NC
product: C/C(C#N)=C(\P)C(C)C
barrier: 48.9 ± 2.1 kcal/mol

reactant: C/C=C(\P)C(C)=C=NC
product: C=C/C(P)=C(/C)[C]NC
barrier: 59.8 ± 0.7 kcal/mol

reactant: C/C=C(\P)C(C)=C=NC
product: CC/C(P)=C(/C)C1=NC1
barrier: 66.1 ± 0.6 kcal/mol

reactant: CC(CSC#N)SN
product: C=C(C)SN.N=C=S
barrier: 45.7 ± 0.6 kcal/mol

reactant: CC(CSC#N)SN
product: CC(=S)CSC#N.N
barrier: 55.6 ± 0.6 kcal/mol

reactant: CC(CSC#N)SN
product: C=CCSC#N.NS
barrier: 60.1 ± 0.7 kcal/mol